Computed reactions, easiest found (gas phase, electronic energies; reactants and products apart; closed-shell steps only; machine-learned potential)

Reactant: CSCC(C)C(=N)C(C)C
Product: C=CCSC.CC(C)C=N
Barrier: 89.7 ± 2.1 kcal/mol
Reaction energy: 27.8 ± 0.7 kcal/mol

Reactant: CSCC(C)C(=N)C(C)C
Product: CCC.CSCC(C)C#N
Barrier: 100.1 ± 0.7 kcal/mol
Reaction energy: 6.9 ± 0.7 kcal/mol

Reactant: CSCC(C)C(=N)C(C)C
Product: CC(C)C#N.CCCSC
Barrier: 101.8 ± 0.7 kcal/mol
Reaction energy: 6.1 ± 0.7 kcal/mol

---

Reactant: CS(=O)NCC(=O)O
Product: CSO.N=CC(=O)O
Barrier: 37.5 ± 0.6 kcal/mol
Reaction energy: 18.4 ± 0.6 kcal/mol

Reactant: CS(=O)NCC(=O)O
Product: CS1=NCC(O)(O)O1
Barrier: 45.8 ± 0.6 kcal/mol
Reaction energy: 31.6 ± 0.6 kcal/mol

Reactant: CS(=O)NCC(=O)O
Product: CS(=O)NC=C(O)O
Barrier: 54.9 ± 0.6 kcal/mol
Reaction energy: 18.3 ± 0.6 kcal/mol

Reactant: CS(=O)NCC(=O)O
Product: [CH2-][S+]1NCC(O)(O)O1
Barrier: 54.9 ± 0.6 kcal/mol
Reaction energy: 38.3 ± 0.6 kcal/mol

---

Reactant: C=C(O[SiH3])C1(OC)CO1
Product: C=C(O[SiH2]OC)C(C)=O
Barrier: 44.9 ± 0.6 kcal/mol
Reaction energy: -68.2 ± 0.6 kcal/mol

Reactant: C=C(O[SiH3])C1(OC)CO1
Product: COC1(/C(C)=[O+]/[SiH2-])CO1
Barrier: 52.4 ± 0.7 kcal/mol
Reaction energy: 44.0 ± 0.6 kcal/mol

Reactant: C=C(O[SiH3])C1(OC)CO1
Product: C/C(O[SiH3])=C1/CO1.C=O
Barrier: 62.1 ± 0.6 kcal/mol
Reaction energy: 27.6 ± 0.6 kcal/mol

Reactant: C=C(O[SiH3])C1(OC)CO1
Product: C=C(O[SiH3])C(=O)COC
Barrier: 65.8 ± 0.6 kcal/mol
Reaction energy: -19.2 ± 0.6 kcal/mol

Reactant: C=C(O[SiH3])C1(OC)CO1
Product: CO/C(C=O)=C(/C)O[SiH3]
Barrier: 71.2 ± 2.1 kcal/mol
Reaction energy: -21.2 ± 0.6 kcal/mol

Reactant: C=C(O[SiH3])C1(OC)CO1
Product: C=C(O[SiH2]OC)C1CO1
Barrier: 71.3 ± 0.6 kcal/mol
Reaction energy: -34.4 ± 0.6 kcal/mol

Reactant: C=C(O[SiH3])C1(OC)CO1
Product: C#CC1(OC)CO1.O[SiH3]
Barrier: 85.0 ± 0.6 kcal/mol
Reaction energy: 34.3 ± 0.6 kcal/mol

---

Reactant: C/C(N/N=C/Cl)=C(\N)[SiH3]
Product: CC(=N)C(N)[SiH3].N#CCl
Barrier: 31.5 ± 0.6 kcal/mol
Reaction energy: -5.5 ± 0.6 kcal/mol

Reactant: C/C(N/N=C/Cl)=C(\N)[SiH3]
Product: CC1=C(N)[SiH2]N(CCl)N1
Barrier: 46.4 ± 0.7 kcal/mol
Reaction energy: -28.7 ± 0.6 kcal/mol

Reactant: C/C(N/N=C/Cl)=C(\N)[SiH3]
Product: C/C(=N\N=C\Cl)C(N)[SiH3]
Barrier: 52.3 ± 0.6 kcal/mol
Reaction energy: -4.8 ± 0.6 kcal/mol

Reactant: C/C(N/N=C/Cl)=C(\N)[SiH3]
Product: C/C([NH2+]/N=[C-]/Cl)=C(\N)[SiH3]
Barrier: 54.0 ± 0.7 kcal/mol
Reaction energy: 44.1 ± 0.7 kcal/mol

---

Reactant: COS(C)(=O)=O.F
Product: COS(C)(=O)(O)F
Barrier: 36.6 ± 0.5 kcal/mol
Reaction energy: 36.0 ± 0.5 kcal/mol

Reactant: COS(C)(=O)=O.F
Product: CF.COS(=O)O
Barrier: 80.3 ± 0.5 kcal/mol
Reaction energy: 18.6 ± 0.5 kcal/mol

Reactant: COS(C)(=O)=O.F
Product: CF.CO.O=S=O
Barrier: 84.4 ± 0.5 kcal/mol
Reaction energy: 19.8 ± 0.5 kcal/mol

---

Reactant: CC=C1CC(C)(C(C)N)C1
Product: CC[C@@]12C[C@H](N)[C@@](C)(C1)C2
Barrier: 77.9 ± 2.1 kcal/mol
Reaction energy: -11.7 ± 0.7 kcal/mol

Reactant: CC=C1CC(C)(C(C)N)C1
Product: CC#CCC(C)(C)C(C)N
Barrier: 83.6 ± 2.1 kcal/mol
Reaction energy: 6.5 ± 0.7 kcal/mol

---

Reactant: COC/C=C\B(O)O
Product: C=CCB(O)O.C=O
Barrier: 52.7 ± 0.6 kcal/mol
Reaction energy: 11.4 ± 0.6 kcal/mol

Reactant: COC/C=C\B(O)O
Product: C=CCOC.O=BO
Barrier: 68.4 ± 0.6 kcal/mol
Reaction energy: 30.4 ± 0.6 kcal/mol

Reactant: COC/C=C\B(O)O
Product: C=CCOCB(O)O
Barrier: 83.8 ± 0.6 kcal/mol
Reaction energy: 3.2 ± 0.6 kcal/mol

Reactant: COC/C=C\B(O)O
Product: OB(O)CC1COC1
Barrier: 93.1 ± 0.6 kcal/mol
Reaction energy: 6.0 ± 0.6 kcal/mol

---

Reactant: CC1=CCNN=C1C
Product: CC1=C[CH-][NH+]=NC1C
Barrier: 45.4 ± 0.6 kcal/mol
Reaction energy: 16.3 ± 0.6 kcal/mol

Reactant: CC1=CCNN=C1C
Product: CC1=C(C)N=NCC1
Barrier: 51.0 ± 0.6 kcal/mol
Reaction energy: 8.2 ± 0.6 kcal/mol

Reactant: CC1=CCNN=C1C
Product: CC1=C(C)NNC=C1
Barrier: 54.9 ± 0.6 kcal/mol
Reaction energy: 10.5 ± 0.6 kcal/mol

Reactant: CC1=CCNN=C1C
Product: CC1=CCN=[NH+][C-]1C
Barrier: 61.9 ± 0.6 kcal/mol
Reaction energy: 18.1 ± 0.6 kcal/mol

Reactant: CC1=CCNN=C1C
Product: [CH2-][NH+]1C=C(C)C(C)=N1
Barrier: 72.1 ± 0.6 kcal/mol
Reaction energy: 68.8 ± 0.6 kcal/mol